Lowest calculated barriers found (gas phase, electronic energies; relative to separate molecules; products apart, ions in contact; closed-shell steps only; machine-learned potential)

Start: F/C=C1/OCCONS1
1. N=S1OCCO/C1=C/F; Ea = 41.4 ± 2.1 kcal/mol; energy change -7.8 ± 0.6 kcal/mol  ([1,2] shift of a group)
2. FCC12OCCON1S2; Ea = 68.8 ± 0.7 kcal/mol; energy change -1.9 ± 0.6 kcal/mol
3. C=CONS/C(O)=C\F; Ea = 71.8 ± 0.7 kcal/mol; energy change +5.7 ± 0.6 kcal/mol
4. C=CO/C(=C/F)SNO; Ea = 73.6 ± 0.6 kcal/mol; energy change +10.6 ± 0.6 kcal/mol
Start: N=CF.NO
1. F.N=CON; Ea = 39.0 ± 0.4 kcal/mol; energy change -7.8 ± 0.3 kcal/mol
2. NOC(N)F; Ea = 39.6 ± 0.4 kcal/mol; energy change -20.1 ± 0.3 kcal/mol  (addition)
Start: COCC=N.NO
1. COCC(N)NO; Ea = 37.2 ± 0.5 kcal/mol; energy change -19.6 ± 0.5 kcal/mol  (addition)
2. COCC(N)ON; Ea = 41.3 ± 0.5 kcal/mol; energy change -18.5 ± 0.5 kcal/mol  (addition)
3. C=C[NH-].CO.[NH2+]=O; Ea = 67.2 ± 0.5 kcal/mol; energy change +43.5 ± 2.1 kcal/mol  (loss of methanol)
Start: CN1CCC2=CNC2=C1O
1. CN1CCC2=C[NH2+]C2=C1[O-]; Ea = 24.7 ± 0.8 kcal/mol; energy change +3.0 ± 0.7 kcal/mol  ([1,4] hydrogen shift)
2. C[NH+]1CCC2=CNC2=C1[O-]; Ea = 33.5 ± 0.7 kcal/mol; energy change +9.8 ± 0.7 kcal/mol  ([1,3] hydrogen shift)
3. CN1CCC(C=N)=C=C1O; Ea = 40.6 ± 0.7 kcal/mol; energy change -7.5 ± 0.7 kcal/mol  (ring opening)
4. C[N+]1=C(O)C2=C(CC1)C[N-]2; Ea = 47.6 ± 0.7 kcal/mol; energy change +19.8 ± 0.7 kcal/mol  ([1,2] hydrogen shift)
5. C[N+]1=C(O)C2[N-]C=C2CC1; Ea = 54.2 ± 0.8 kcal/mol; energy change +18.8 ± 0.7 kcal/mol  ([1,2] hydrogen shift)
6. CN1CCC2=CN=C2C1O; Ea = 71.0 ± 0.8 kcal/mol; energy change +25.4 ± 0.7 kcal/mol  ([1,3] hydrogen shift)
7. OC12CN1CCC1=C2NC1; Ea = 82.8 ± 0.7 kcal/mol; energy change +5.6 ± 0.7 kcal/mol
Start: C=COC.N=CO
1. COC(C)NC=O; Ea = 25.9 ± 0.5 kcal/mol; energy change -33.3 ± 0.5 kcal/mol  (addition)
2. COCCNC=O; Ea = 42.3 ± 0.5 kcal/mol; energy change -27.4 ± 0.5 kcal/mol  (addition)
3. COC(C)/N=C\O; Ea = 55.6 ± 0.5 kcal/mol; energy change -21.4 ± 0.5 kcal/mol  (addition)
4. CO[C@@H]1C[C@H](O)N1; Ea = 58.2 ± 0.5 kcal/mol; energy change -7.1 ± 0.5 kcal/mol  ([2+2] cycloaddition)
Start: C/C=C(\CC)C1=NCPC1=N
1. C/C=C(\CC)C1=NCP=C1N; Ea = 55.0 ± 0.8 kcal/mol; energy change -9.7 ± 0.8 kcal/mol  ([1,3] hydrogen shift)
2. C=NC(=C1/NP1)/C(=C/C)CC; Ea = 58.2 ± 0.8 kcal/mol; energy change +36.5 ± 0.8 kcal/mol  ([1,5] shift of a group)
3. C/C=C(\CC)C1=[NH+]CP=C1[NH-]; Ea = 67.5 ± 2.1 kcal/mol; energy change +15.3 ± 2.1 kcal/mol  (hydrogen shift)
4. C=C/C(CC)=C1\NCPC1=N; Ea = 68.5 ± 0.8 kcal/mol; energy change +7.7 ± 0.8 kcal/mol  ([1,5] hydrogen shift)
5. CCC1(C2=NCPC2=N)CC1; Ea = 80.7 ± 2.1 kcal/mol; energy change +7.2 ± 0.8 kcal/mol
6. C/C=C(/C=N/CPC#N)CC; Ea = 96.7 ± 0.8 kcal/mol; energy change +2.5 ± 0.8 kcal/mol